Lowest calculated barriers found (electronic energies, gas phase; reactants and products apart; closed-shell steps only)

O=C1OCCC1[N+](=O)[O-]

| product | reaction energy (kJ/mol) | barrier (kJ/mol) | kind |
|---|---|---|---|
| O=C1C=CCO1.O=NO | 42 ± 3 | 200 ± 3 |  |
| O=C1OCC/C1=[N+](\[O-])O | 20 ± 3 | 245 ± 3 | [1,3] hydrogen shift |
| O=NOC1CCOC1=O | 1 ± 3 | 265 ± 3 | [1,2] shift of a group |
| O=C=O.[O-][N+]1=CCCO1 | 8 ± 3 | 314 ± 3 | loss of carbon dioxide |

---

CC1ON(C)CNC1=O

| product | reaction energy (kJ/mol) | barrier (kJ/mol) | kind |
|---|---|---|---|
| CC1ON(C)CN=C1O | 36 ± 3 | 187 ± 3 | [1,3] hydrogen shift |
| C/N=C/NC(=O)C(C)O | -129 ± 3 | 242 ± 9 |  |
| C=NCNC(=O)C(C)O | -102 ± 3 | 249 ± 3 |  |
| C/N=C\NC(=O)C(C)O | -108 ± 3 | 250 ± 9 |  |
| CC1=C([O-])NC[NH+](C)O1 | 256 ± 3 | 270 ± 3 | hydrogen shift |
| C=CC(=O)NCN(C)O | 51 ± 3 | 299 ± 3 |  |
| C=[NH+]C(=O)C(C)O[N-]C | 246 ± 9 | 305 ± 9 | ring opening |
| CNCNC(=O)C(C)=O | -146 ± 3 | 333 ± 3 |  |
| CC1=C([O-])[NH2+]CN(C)O1 | 205 ± 3 | 370 ± 3 | hydrogen shift |
| C[C@H]1ON2CN[C@]1(O)C2 | 70 ± 3 | 377 ± 3 |  |

---

CSC1=[N+](C)[CH-]OCS1

| product | reaction energy (kJ/mol) | barrier (kJ/mol) | kind |
|---|---|---|---|
| [CH]OCS/C(=N/C)SC | 151 ± 3 | 167 ± 3 | ring opening |
| CSC1(C)N=COCS1 | -173 ± 3 | 219 ± 3 | [1,2] shift of a group |
| C=S.C[N+]1=CSCO[CH-]1 | 137 ± 3 | 221 ± 3 |  |

---

CC(SS)N1CC1

| product | reaction energy (kJ/mol) | barrier (kJ/mol) | kind |
|---|---|---|---|
| C/C=N/CC[SH]=S | -5 ± 2 | 218 ± 2 |  |
| CC(S)[N+]1([S-])CC1 | 91 ± 2 | 243 ± 2 |  |
| CC1CN1CSS | -1 ± 2 | 342 ± 2 |  |

---

ClCOC1=CCC1

| product | reaction energy (kJ/mol) | barrier (kJ/mol) | kind |
|---|---|---|---|
| C=CC(=C)OCCl | -36 ± 2 | 154 ± 2 | ring opening |
| ClCO[C@@H]1[C@H]2C[C@H]21 | 81 ± 2 | 340 ± 2 |  |
| C#COCCl.C=C | 189 ± 2 | 343 ± 9 | retro-[2+2] cycloaddition |
| CC/C=[C-]\[O+]=C\Cl | 248 ± 9 | 416 ± 2 |  |
| C1=CCC1.O=CCl | 23 ± 2 | 438 ± 9 |  |
| ClCOCC1=CC1 | 111 ± 2 | 444 ± 2 |  |

---

C=C(/C=C\C)C(O)Br

| product | reaction energy (kJ/mol) | barrier (kJ/mol) | kind |
|---|---|---|---|
| Br.C=C(C=O)/C=C\C | 40 ± 2 | 110 ± 2 | loss of hydrogen bromide |
| C=C/C=C(\C)C(O)Br | -15 ± 2 | 161 ± 2 | [1,5] hydrogen shift |
| C[C@H]1C=C([C@@H](O)Br)C1 | 29 ± 2 | 202 ± 2 | ring closure (ring of 4) |
| C=C=CCC.O=CBr | 108 ± 2 | 220 ± 2 |  |
| C=C[C@H]1C[C@@H]1[C@@H](O)Br | 34 ± 2 | 291 ± 9 |  |

---

CC#CO[C@]1(C)CCC[C@@H]1C

| product | reaction energy (kJ/mol) | barrier (kJ/mol) | kind |
|---|---|---|---|
| CC1=CCCC1C.CC=C=O | -46 ± 2 | 126 ± 2 |  |

---

CC(C)C(=O)S.CC1(OS)CC1

| product | reaction energy (kJ/mol) | barrier (kJ/mol) | kind |
|---|---|---|---|
| CC(C)C(O)(S)SOC1(C)CC1 | -20 ± 4 | 163 ± 4 | addition |

---

CC(=C=C=O)C(O)O

| product | reaction energy (kJ/mol) | barrier (kJ/mol) | kind |
|---|---|---|---|
| CC(C=C=O)C(=O)O | -153 ± 1 | 136 ± 1 |  |
| C[C@]1(C=C=O)O[C@@H]1O | -1 ± 1 | 146 ± 1 |  |
| CC#CC=O.O=CO | 13 ± 1 | 183 ± 1 | loss of formic acid |
| CC(=C=C=O)C=O.O | 37 ± 1 | 198 ± 1 | loss of water |
| C[C@]1(O)C(=C=O)[C@@H]1O | 45 ± 1 | 231 ± 1 |  |
| CC1=C=C(O)OC1O | 67 ± 1 | 289 ± 1 |  |
| C[C@]1(C#CO)O[C@H]1O | 123 ± 1 | 305 ± 1 |  |
| CC1=CC(=O)OC1O | -191 ± 1 | 320 ± 1 |  |

---

C=C(C)[C@H]1C(=O)OC[C@H]1C(=C)C

| product | reaction energy (kJ/mol) | barrier (kJ/mol) | kind |
|---|---|---|---|
| C/C1=C/COC(=O)/C=C(/C)CC1 | 10 ± 2 | 187 ± 2 | [3,3] sigmatropic shift |
| C=C(C)/C=C/OC(=O)C=C(C)C | 47 ± 2 | 261 ± 2 |  |
| C=C(C)C(=C)C(C(=C)C)C(=O)O | 19 ± 2 | 347 ± 2 |  |

---

COC1(C(=O)S)NCNC1=S

| product | reaction energy (kJ/mol) | barrier (kJ/mol) | kind |
|---|---|---|---|
| COC1=C(S)NCN1.O=C=S | 65 ± 3 | 149 ± 3 |  |
| COC1(C(O)=S)NCNC1=S | 30 ± 3 | 163 ± 3 | [1,3] hydrogen shift |
| COC1(C(=O)S)NCN=C1S | 35 ± 3 | 194 ± 3 | [1,3] hydrogen shift |

---

C=C(C)C1CCSN1C#N

| product | reaction energy (kJ/mol) | barrier (kJ/mol) | kind |
|---|---|---|---|
| C/C1=C\CCSN=C=NC1 | 42 ± 3 | 160 ± 3 | [3,3] sigmatropic shift |
| C=C(C)C1CC[S+]1N=C=[N-] | 109 ± 3 | 208 ± 9 | [1,2] shift of a group |
| C=C(C)C(CC=S)N=C=N | 31 ± 3 | 272 ± 3 |  |
| C=CC(C(=C)C)N(S)C#N | 83 ± 3 | 303 ± 9 |  |
| C=C1CC(=N)N2SCCC12 | -60 ± 3 | 328 ± 3 |  |